Easiest reactions found, calculated (electronic energies, gas phase; reactants and products apart; closed-shell steps only)

C/C=C/N(N)CC
→ CC/C=[N+](\[NH-])CC: ΔE 9 ± 1 kcal/mol; barrier 43 ± 1 kcal/mol
→ C=C.CC/C=N\N: ΔE 16 ± 1 kcal/mol; barrier 58 ± 1 kcal/mol
→ C/C=N\C=C\C.N: ΔE -10 ± 1 kcal/mol; barrier 64 ± 2 kcal/mol
→ C/C=C/NN.C=C: ΔE 23 ± 1 kcal/mol; barrier 75 ± 1 kcal/mol

---

C=NC#CNCC
→ C=C.C=NC=C=N: ΔE 8 ± 1 kcal/mol; barrier 49 ± 1 kcal/mol
→ C/C=[NH+]/[C-]=C=NC: ΔE 22 ± 1 kcal/mol; barrier 67 ± 1 kcal/mol
→ C=N[C]/C=N\CC: ΔE 3 ± 1 kcal/mol; barrier 70 ± 1 kcal/mol
→ CCN=C=C=NC: ΔE 2 ± 1 kcal/mol; barrier 74 ± 1 kcal/mol
→ C1=CNCCCN=1: ΔE -10 ± 1 kcal/mol; barrier 109 ± 1 kcal/mol

---

CCC1(Cl)NC/C1=C\S
→ CCC1=NC/C1=C\S.Cl: ΔE 13 ± 1 kcal/mol; barrier 18 ± 1 kcal/mol
→ CCC1=C(C(S)Cl)CN1: ΔE 7 ± 1 kcal/mol; barrier 23 ± 1 kcal/mol
→ CC[C@]1(Cl)NC[C@@H]1C=S: ΔE -2 ± 1 kcal/mol; barrier 59 ± 1 kcal/mol

---

CN=C=C(F)C=C=CCF
→ CN=C=C(F)/C=C\C=C\F: ΔE -16 ± 1 kcal/mol; barrier 64 ± 1 kcal/mol

---

COC1(Cl)CCP(CO)C1
→ COC1=CP(CO)CC1.Cl: ΔE 16 ± 1 kcal/mol; barrier 28 ± 1 kcal/mol
→ COC1=CCP(CO)C1.Cl: ΔE 16 ± 1 kcal/mol; barrier 32 ± 1 kcal/mol
→ C=O.COC1(Cl)CCPC1: ΔE 21 ± 1 kcal/mol; barrier 51 ± 1 kcal/mol
→ C=P1(O)CCC(Cl)(OC)C1: ΔE -2 ± 1 kcal/mol; barrier 67 ± 1 kcal/mol
→ CO.OCP1C=C(Cl)CC1: ΔE 20 ± 1 kcal/mol; barrier 73 ± 1 kcal/mol

---

NSC(N)=C=O.S=C=CC(=S)Br
→ NSC(N)(C(=O)Br)C(=S)C=C=S: ΔE -34 ± 1 kcal/mol; barrier 19 ± 1 kcal/mol
→ NSC1(N)SC(Br)=CC(=S)C1=O: ΔE -47 ± 1 kcal/mol; barrier 22 ± 1 kcal/mol
→ NSC(N)C(=O)SC#CC(=S)Br: ΔE -16 ± 1 kcal/mol; barrier 26 ± 1 kcal/mol

---

COC(=C=S)SC
→ C=[S+]/C(=C/[S-])OC: ΔE 15 ± 2 kcal/mol; barrier 39 ± 2 kcal/mol
→ C=[O+]/C(=C/[S-])SC: ΔE 27 ± 2 kcal/mol; barrier 39 ± 1 kcal/mol
→ C=O.CSC#CS: ΔE 22 ± 1 kcal/mol; barrier 50 ± 1 kcal/mol
→ C=S.COC#CS: ΔE 44 ± 1 kcal/mol; barrier 51 ± 1 kcal/mol

---

Br[C@@H]1[C@H]2C=C[C@@H]1O2
→ Br[C@H]1[C@@H]2C=CO[C@H]12: ΔE -19 ± 1 kcal/mol; barrier 29 ± 1 kcal/mol

---

CC[C@](C)([C@H](C)N)[C@H](C)F
→ C=C[C@](C)(CC)[C@H](C)N.F: ΔE 14 ± 1 kcal/mol; barrier 59 ± 1 kcal/mol
→ CC[C@@](C)(CCF)[C@H](C)N: ΔE 3 ± 1 kcal/mol; barrier 82 ± 1 kcal/mol

---

CC1=NC(C=N)/C1=C\N
→ CC(=C=CN)/N=C/C=N: ΔE 17 ± 1 kcal/mol; barrier 43 ± 1 kcal/mol
→ C#N.CC1N=C/C1=C\N: ΔE 18 ± 1 kcal/mol; barrier 60 ± 1 kcal/mol
→ CC1=C(C=N)C(C=N)N1: ΔE 5 ± 1 kcal/mol; barrier 97 ± 1 kcal/mol

---

C[C@H]1N[C@@]1(C)C#N
→ C/C=[NH+]/[C-](C)C#N: ΔE 14 ± 1 kcal/mol; barrier 40 ± 1 kcal/mol
→ C=CNC(C)=C=N: ΔE 23 ± 1 kcal/mol; barrier 58 ± 1 kcal/mol
→ C=C(C#N)C(C)N: ΔE -9 ± 1 kcal/mol; barrier 69 ± 1 kcal/mol
→ C=CC(C)(N)C#N: ΔE -7 ± 1 kcal/mol; barrier 71 ± 1 kcal/mol
→ C/C=N/C(C)C#N: ΔE -10 ± 1 kcal/mol; barrier 75 ± 1 kcal/mol
→ CC1=NC1C.[C-]#[NH+]: ΔE 48 ± 1 kcal/mol; barrier 76 ± 1 kcal/mol
→ C[C@H]1N2C(=N)[C@]12C: ΔE 33 ± 1 kcal/mol; barrier 95 ± 1 kcal/mol

---

CCC1(C(C)CO)CC1
→ C=C(C)C1(CC)CC1.O: ΔE 7 ± 1 kcal/mol; barrier 73 ± 1 kcal/mol
→ CC[C@H]1CCOC[C@@H]1C: ΔE -20 ± 1 kcal/mol; barrier 91 ± 1 kcal/mol
→ C=O.CCC1(CC)CC1: ΔE 19 ± 1 kcal/mol; barrier 92 ± 1 kcal/mol